Isomers by computed energy, kcal/mol (gas phase, electronic energies; best shapes found; ±0.7 kcal/mol)

isomer,energy
C=N/N=C(\CCCC=N)ON,0.0
C=N/N=C(/ON)C(C=N)CC,0.9
C=N/N=C(/ON)[C@@H]1CC[C@H]1N,6.5
C=NN/C(=C/CCC=N)ON,15.2
C=NN1[C@H](ON)[C@@]12CC[C@H]2N,36.3

---

isomer,energy
C[C@@]1(N)OCC[C@@]1(N)F,0.0
CC(=N)C(N)(F)CCO,9.6
C=C(N)C(N)(F)CCO,15.1

---

isomer,energy
N=C=C=C(Cl)[C@@H](Br)[C@@H]1CS1,0.0
NC#C/C(Cl)=C(/Br)C1CS1,1.9
NC=C=C(Cl)/C(Br)=C1\CS1,3.5
N=CC1=C(Cl)[C@@]1(Br)[C@@H]1CS1,10.7

---

isomer,energy
Cc1cncn1C,0.0
C=C1C=NCN1C,23.9
C=C1[C]NCN1C,59.8
C=NC1C/C1=N\C,64.7